Isomers, calculated energies in kcal/mol (gas phase, no zero-point energy; best shapes found; ±0.8 kcal/mol)

C=C(/C=N/CN)C(O)=S  0.0
NC/N=C/C1=C(O)SC1  5.8
NCN1C=C(C(O)=S)C1  11.5
OC(=S)[C@H]1CN2CN[C@H]12  26.5

CN(C)B1C=NCCC1  0.0
CN1CC2NCCCB21  13.1
CN(C)[B-]1=C[NH+]=CCC1  17.6
[C-]#[N+]CCCBN(C)C  21.0

O=C1C[C@H]2S[C@@]12F  0.0
[O-]C1=C(F)[S+]=CC1  11.3
C=CSC(F)=C=O  11.9
FC#COCC=S  61.3

C=C(N)CC(C)(OC)N(C)S  0.0
CON(C)[C@]1(C)C[C@@](C)(N)S1  13.8
C=C(N)CC(C)(S)N(C)OC  20.3
[CH-]=C([NH3+])CC(C)(S)N(C)OC  92.2

C/C=C(\N)CCC=N  0.0
C/C=C(\C=N)CCN  4.2
C/C=C1/CCC1NN  35.9

O=C1CC(OC(F)(F)F)C(=O)N1  0.0
O=C=NC(=O)CCOC(F)(F)F  13.8
CC(OC(F)(F)F)C(=O)N=C=O  15.0
O=C1N=C(O)CC1OC(F)(F)F  15.4
O=C1CC(OC(F)(F)F)C(O)=N1  15.9
N=C1OC(=O)CC1OC(F)(F)F  18.4
O=C1CC(OC(F)(F)F)=C(O)N1  23.2
O=C1NC(O)=CC1OC(F)(F)F  23.4
NC(=O)C(C=C=O)OC(F)(F)F  29.5
NC(=O)CC(=C=O)OC(F)(F)F  37.3

C[C@@]12CO[C@@](N=O)(N1)OC2  0.0
C=C1COC(N)(N=O)OC1  2.3
C=C(CO)COC(=N)N=O  12.0

O=C1CC(C(F)(F)F)C(=O)N1  0.0
O=C=NC(=O)CCC(F)(F)F  13.8
O=C1N=C(O)CC1C(F)(F)F  15.3
O=C1CC(C(F)(F)F)C(O)=N1  16.2
CC(C(=O)N=C=O)C(F)(F)F  18.1
O=C1CC(C(F)(F)F)=C(O)N1  19.0
N=C1CC(C(F)(F)F)C(=O)O1  19.0
O=C1NC(O)=CC1C(F)(F)F  23.4
NC(=O)C(C=C=O)C(F)(F)F  32.8
NC(=O)CC(=C=O)C(F)(F)F  33.0
N=C(O)CC(=C=O)C(F)(F)F  45.2

C=CCC1CC(=O)NC1=O  0.0
C[C@H]1C[C@@]12CC(=O)NC2=O  1.3
O=C1C[C@H]2C=CC[C@@]2(O)N1  3.7
C[C@H]1C[C@H]2CC(=O)N=C2O1  11.5
O=C1CC2CCCOC2=N1  12.3
C=CCC1CC(=O)N=C1O  17.0
C=CCC(C)C(=O)N=C=O  18.8
C=CCCCC(=O)N=C=O  19.7
C=CCC1C=C(O)NC1=O  25.2
C=C/C=C/CC(=O)NC=O  25.3
C=CCC(C=C=O)C(N)=O  34.3
C=CCOC1=CCC(=O)N1  34.6
O=C1N=C2CC1CCCO2  37.0
C[C@H]1C[C@@H]2CC(=NC2=O)O1  55.0

CC(=O)CC1CC(=O)NC1=O  0.0
C/C(O)=C/C1CC(=O)NC1=O  8.4
C=C(O)CC1CC(=O)NC1=O  11.7
CC(=O)CC1CC(O)=NC1=O  16.4
CC(=O)CC1CC(=O)N=C1O  17.7
CC(=O)CC(C)C(=O)N=C=O  18.4
CC(=O)CCCC(=O)N=C=O  19.5
C[C@]1(O)C[C@H]2CC(=O)N=C2O1  23.0
CC(=O)CC1C=C(O)NC1=O  25.0
CC(=O)CC1=C(O)NC(=O)C1  26.7
CC(=O)/C=C/C(=O)NC(C)=O  26.9
CC(=O)CC(C=C=O)C(N)=O  33.3